Addition: 25 computed examples (electronic energies, gas phase; relative to separate molecules; closed-shell steps only)

(barrier, reaction energy; kcal/mol)
C#CC(S)C=C.C=NCONC>>C=CC(S)/C=C/C/N=C\ONC  29.9 ± 0.8  -48.5 ± 0.8
C=CC/N=C\C.O/N=C\NO>>C/C=N\C=C/CC(NO)NO  36.7 ± 0.8  -19.4 ± 0.8
N=NC1OCO1.O=C(Br)CCl>>OC(Br)(CCl)NN=C1OCO1  41.4 ± 0.8  -21.7 ± 0.8
C=CSCCS.O=NC(=O)Cl>>C=CSCCS[NH+]([O-])C(=O)Cl  18.4 ± 0.8  -1.6 ± 0.8
C=CNCC#N.N=C=CCOS>>CC(NCC#N)C(=N)/C=C/OS  40.5 ± 0.8  -34.7 ± 0.8
C#CC(=N)Cl.F[C@@H]1C[C@@H]1CS>>C=C(SC[C@H]1C[C@H]1F)C(=N)Cl  58.0 ± 2.1  -40.3 ± 0.8
FC1=NOCO1.N=C=C=COO>>N#C/C(=C/OO)C1(F)NOCO1  14.7 ± 0.8  -53.5 ± 0.8
C#CC(=N)Cl.F[C@@H]1C[C@@H]1CS>>N=C(Cl)/C=C\SC[C@H]1C[C@H]1F  49.6 ± 2.1  -43.6 ± 0.8
CS/C=C(/C)S.O=C1N=NC1O>>C=C(S)[C@@H](SC)N1N[C@H](O)C1=O  20.9 ± 0.8  -24.5 ± 0.8
C#CS.CCC(C)[SiH3]>>CCC(C)[SiH2]/C=C/S  49.6 ± 0.6  -48.4 ± 0.6
C/C(Cl)=C(/C)Cl.C/C(O)=C\P>>C=C(Cl)[C@@](C)(Cl)[C@@](C)(O)CP  40.2 ± 0.8  -13.0 ± 0.8
CC(N)N=O.Cc1noc(C)c1C>>CC1=C(C)C(C)(O/N=C(\C)N)NO1  27.9 ± 0.9  -8.9 ± 0.9
COC(=N)C=O.N[C@@H]1O[C@@H]1C=O>>COC(=N)[C@@H](O)O/C=C1/O[C@H]1N  46.0 ± 0.8  4.9 ± 0.8
BCC(F)C#C.C[C@@H]1[C@@H]2[C@H](O)N21>>BC[C@@H](F)C(=C)O[C@H]1[C@H]2[C@@H](C)N21  55.7 ± 0.8  -29.1 ± 0.8
CC=C=C=CS.F/C=C1/CC1S>>CC=C=C(C=S)[C@@]1(CF)C[C@@H]1S  27.8 ± 0.8  -50.1 ± 0.8
C#CCC(C)S.N=C1OOS1>>C[C@@H](S)C=C=C[C@]1(N)OOS1  40.3 ± 0.8  -16.2 ± 0.8
C/C(Cl)=C(/C)Cl.C/C(O)=C\P>>CC(=O)[C@@H](P)[C@@](C)(Cl)[C@H](C)Cl  34.6 ± 0.8  -31.3 ± 0.8
CC(N)CC=O.NCN(P)C=S>>C[C@@H](N)C[C@H](O)S[C]N(P)CN  28.3 ± 0.8  19.7 ± 0.8
C=C1CCC1=S.F/C(S)=C\P>>FC(=[SH+])C(P)CC1=C([S-])CC1  24.6 ± 2.2  18.3 ± 2.1
C=CC/N=C\C.O/N=C\NO>>C/C=N\CC(C)O/N=C\NO  46.3 ± 0.8  -22.8 ± 0.8
Cc1nnc[nH]1.N/C(O)=C/P>>C[C@@]1([C@@H](P)C(=N)O)NC=NN1  29.6 ± 0.8  3.2 ± 0.8
NC1=COCC1.O=NC1CC1=O>>N=C1CCO[C@@H]1N(O)[C@@H]1CC1=O  18.7 ± 0.8  -29.6 ± 0.8
CCC(=N)NN.OCC=S>>CCC(=N)[NH+](N)C([S-])CO  11.8 ± 0.7  5.7 ± 0.7
CC(C=N)C=O.CC1C(Cl)=C1Cl>>C/C(C=O)=C/N[C@@]1(Cl)[C@H](C)[C@@H]1Cl  22.1 ± 0.8  -56.4 ± 0.8
C=CCC(Cl)Cl.O=CCC#CF>>CC(CC(Cl)Cl)O/C=C/C#CF  36.5 ± 0.8  -14.1 ± 0.8